Calculated start, saddle point and product (gas phase, electronic energies; from a machine-learned potential, ±0.02 eV)

CS[C@@](C)(N(C)N)[Si@@H](N)O → C=N[C@](C)(SC)[Si@@H](N)O.N (loss of ammonia)

Start (Å)
C 1.57 -2.20 0.86
S 1.48 -0.39 0.88
C 0.11 -0.09 -0.29
C 0.43 -0.75 -1.63
N -1.14 -0.70 0.25
C -1.63 -0.12 1.49
N -2.23 -0.67 -0.68
Si 0.12 1.81 -0.54
N 0.26 2.56 0.97
O 1.27 2.22 -1.64
H 2.04 -2.56 -0.05
H 2.18 -2.48 1.72
H 0.57 -2.61 0.97
H 0.31 -1.83 -1.55
H 1.46 -0.53 -1.92
H -0.22 -0.39 -2.43
H -1.98 0.92 1.36
H -2.46 -0.73 1.83
H -0.84 -0.13 2.23
H -2.04 -1.36 -1.40
H -2.30 0.24 -1.13
H -1.12 2.24 -1.22
H 0.27 3.56 1.09
H 0.65 2.08 1.77
H 2.18 2.07 -1.37

Saddle point (Å), 2.78 eV above the start
C 1.82 -2.46 0.68
S 1.70 -0.68 0.95
C 0.28 -0.22 -0.13
C 0.45 -0.80 -1.54
N -0.88 -0.86 0.45
C -1.74 -0.06 1.25
N -3.61 0.38 -1.17
Si 0.40 1.68 -0.24
N 0.63 2.31 1.33
O 1.57 2.07 -1.32
H 2.20 -2.68 -0.31
H 2.51 -2.83 1.43
H 0.84 -2.92 0.82
H 0.35 -1.88 -1.51
H 1.41 -0.53 -1.97
H -0.34 -0.42 -2.19
H -2.50 0.40 0.57
H -2.30 -0.69 1.94
H -1.25 0.76 1.79
H -3.15 -0.54 -1.21
H -2.91 0.99 -1.62
H -0.81 2.25 -0.84
H 0.71 3.30 1.49
H 1.10 1.78 2.04
H 2.46 1.82 -1.09

Product (Å), -0.59 eV from the start
C 1.98 -2.05 0.55
S 1.89 -0.27 0.81
C 0.39 0.20 -0.11
C 0.42 -0.34 -1.54
N -0.77 -0.42 0.54
C -1.61 0.30 1.16
N -3.47 -1.85 -0.38
Si 0.51 2.11 -0.20
N 0.67 2.68 1.40
O 1.71 2.52 -1.24
H 2.25 -2.29 -0.47
H 2.75 -2.42 1.22
H 1.02 -2.50 0.81
H 0.37 -1.43 -1.53
H 1.32 -0.03 -2.07
H -0.45 0.02 -2.09
H -2.55 -2.18 -0.12
H -2.47 -0.20 1.61
H -1.54 1.38 1.28
H -3.92 -2.59 -0.91
H -3.32 -1.08 -1.02
H -0.69 2.68 -0.83
H 0.78 3.66 1.60
H 1.10 2.10 2.10
H 2.58 2.18 -1.02

Changing bonds at start, saddle and product (Å; atoms numbered as listed): N5–N7 1.43, 3.40, 3.20; C6–H17 1.10, 1.12, 2.94; N7–H17 2.60, 2.07, 1.01


N[C@@H](O)[C@H](O)F → N.O=CC(O)F (loss of ammonia)

Start (Å)
N 1.11 1.03 0.04
C 0.29 -0.06 0.50
O -0.85 0.45 1.17
C -0.27 -0.92 -0.63
O -1.19 -0.23 -1.38
F -0.84 -2.05 -0.08
H 0.75 1.40 -0.83
H 2.07 0.75 -0.08
H 0.88 -0.69 1.17
H -0.56 1.27 1.59
H 0.52 -1.26 -1.30
H -1.76 0.22 -0.75

Saddle point (Å), 1.69 eV above the start
N 0.96 1.04 0.12
C 0.18 -0.22 0.56
O -0.79 0.43 1.24
C -0.35 -0.94 -0.69
O -1.40 -0.22 -1.19
F -0.76 -2.19 -0.27
H 0.90 1.25 -0.87
H 1.91 1.12 0.46
H 0.84 -0.87 1.13
H 0.06 1.44 0.79
H 0.39 -1.10 -1.46
H -1.79 0.19 -0.40

Product (Å), 0.44 eV from the start
N 1.38 1.39 -0.20
C -0.28 -0.63 0.91
O -1.07 0.06 1.49
C -0.56 -1.10 -0.52
O -1.63 -0.45 -1.05
F -0.82 -2.46 -0.38
H 1.23 1.69 -1.15
H 2.34 1.60 0.03
H 0.62 -1.03 1.38
H 0.80 1.98 0.39
H 0.30 -1.00 -1.18
H -2.16 -0.12 -0.30

Bond lengths, start to saddle to product (Å; atoms in order): N1–C2 1.44, 1.54, 2.83; O3–H10 0.96, 1.40, 2.90; N1–H10 2.28, 1.19, 1.01